Calculated reactions (gas phase, electronic energies)

C=C[C@@]1([C@H](O)S)CC1(O)O
* C/C=C(\CC(=O)O)C(O)S, barrier 0.90 ± 0.03 eV
* C=CC1(C=S)CC1(O)O.O, barrier 1.70 ± 0.03 eV  (loss of water)
* C=C[C@@]1([C@H](O)S)CC1=O.O, barrier 2.07 ± 0.03 eV  (loss of water)
* C/C=C1\CC1(O)O.OC=S, barrier 2.11 ± 0.03 eV
* C=CC1(C=O)CC1(O)O.S, barrier 2.21 ± 0.03 eV  (loss of hydrogen sulfide)
* C[C@H]1S[C@@H](O)[C@@]12CC2(O)O, barrier 2.23 ± 0.09 eV
* C=C[C@@](C)(C(=O)O)[C@H](O)S, barrier 2.41 ± 0.03 eV

CCOB(C)C(=S)COC
* C=C=S.CCOB(C)OC, barrier 1.88 ± 0.03 eV
* C=C(S)B(C)OCC.C=O, barrier 1.89 ± 0.03 eV  (loss of formaldehyde)
* CCO[B-](C)(C#[S+])COC, barrier 2.05 ± 0.03 eV  ([1,2] shift of a group)
* CCOB(C)/C(S)=C\OC, barrier 2.43 ± 0.03 eV  ([1,3] hydrogen shift)
* C=C.COCC(=S)B(C)O, barrier 2.97 ± 0.03 eV  (loss of ethylene)